Easiest reactions found, calculated (electronic energies, gas phase; products apart; closed-shell steps only; machine-learned potential, ±0.4 kcal/mol)

reaction, barrier, reaction energy (kcal/mol)
C#CC(CCC)C(C)=O >> CCCc1ccoc1C  57.6  -30.8
C#CC(CCC)C(C)=O >> C=C=CC(C)=O.C=CC  58.0  +19.8
C#CC(CCC)C(C)=O >> C#C/C=C(/C)O.C=CC  60.6  +26.3
C#CC(CCC)C(C)=O >> CCCC1=C=COC1C  62.1  +36.0
C#CC(CCC)C(C)=O >> C#C/C(CCC)=C(\C)O  65.4  +4.5
C#CC(CCC)C(C)=O >> C=C=CCCC.C=C=O  69.4  +26.8